Calculated relative energies of isomers, kcal/mol (electronic energies, gas phase; best shapes found; from a machine-learned potential, ±0.4 kcal/mol)

| isomer | energy |
|---|---|
| CC#CCC(=O)C1CO1 | 0.0 |
| CC#C[C@H]1O[C@H]1CC=O | 2.6 |
| CC#CC1O/C1=C/CO | 21.3 |
| CC#CC(O)/C=C1\CO1 | 22.3 |
| C=C=C=C[C@@H](O)[C@H]1CO1 | 22.8 |
| CC#C[C@H]1O[C@H]1[C@H]1CO1 | 25.2 |
| CC#C[C@H]1[C@@H]([O-])[C@H]2C[O+]12 | 80.7 |

---

| isomer | energy |
|---|---|
| COC(=O)CC(=O)C1CCC1 | 0.0 |
| COC(=O)[C@@H]1[C@H]2CCCO[C@H]21 | 5.0 |
| COC(=O)[C@H]1O[C@@H]1C1CCC1 | 25.4 |
| CO/C(O)=C1\OC1C1CCC1 | 65.6 |

---

| isomer | energy |
|---|---|
| O=C(O)COC(F)(F)F | 0.0 |
| O=CC(O)OC(F)(F)F | 18.1 |
| O[C@H]1O[C@H]1OC(F)(F)F | 34.7 |

---

| isomer | energy |
|---|---|
| CO/C=C\N/C=C\C=O | 0.0 |
| CO/C=C1\NC=CC1O | 4.5 |
| COCC1=NC=CC1O | 4.8 |
| C=CN/C(C=O)=C\OC | 9.6 |